Calculated reactions (gas phase, no zero-point energy; relative to separate molecules; ±0.8 kcal/mol)

CC1CC[PH:1]1.O/[CH:2]=[CH:3]/NS → C[C@H]1CC[P:1]1[C@H:2](O)[CH2:3]NS (addition): broken P1–H4; formed P1–C2, H4–C3; barrier 45.2 kcal/mol   ΔE -24.6 kcal/mol